Loss of acetaldehyde, calculated (gas phase, no zero-point energy; closed-shell steps only; ±2 kJ/mol)

(barrier; kJ/mol)
C=C(F)SC(C)O>>CC(F)=S.CC=O  125
C=C(F)SC(C)O>>C=C(F)S.CC=O  185
C=C(F)N(CC)OCC>>CC/N=C(\C)F.CC=O  140
CC(O)OC#CF>>CC=O.O=C=CF  90
C=C(Br)COC(C)O>>C=C(Br)CO.CC=O  199
CCO[Si](C)(C)OC>>CC=O.CO[SiH](C)C  311
CC[C@](C)(Br)O[C@@H](C)O>>CC=O.CCC(C)(O)Br  193
BN=NC(/C=C/N)OCC>>BN/N=C/C=C/N.CC=O  170
CC(O)OC#CF>>CC=O.OC#CF  173
C=C=C(S)OC(C)Br>>CC=O.SC#CCBr  172